Loss of methanol, calculated (electronic energies, gas phase; products apart; closed-shell steps only; machine-learned potential)

reaction energy, barrier in kJ/mol
C=CC(=C)N(C)C(C)(O)OC>>C=CC(=C)N(C)C(C)=O.CO  -16 ± 3  195 ± 3
C=C(OC)/C(N)=C(\O)C(C)C>>C=C=C(N)C(=O)C(C)C.CO  89 ± 3  206 ± 3
CCC(=N)CC(N)OC>>CCC(=N)CC=N.CO  78 ± 3  242 ± 3
C=C(OC[C@@H](C)N)[C@@H](C)OC>>C=CC(=C)OCC(C)N.CO  68 ± 3  316 ± 3
CC(C)CC(C)OCO>>CC(=O)CC(C)C.CO  30 ± 2  336 ± 2
BO[C@@H](O)[C@](F)(CO)OC>>BOC(O)/C(F)=C/O.CO  94 ± 3  359 ± 3